Computed reactions, easiest found (gas phase, no zero-point energy; products apart; closed-shell steps only)

Start: CS[C@H]1[C@H]2[C@@H]1[C@H]2N(C)C
→ CSC1=CC(N(C)C)C1: activation energy 2.77 ± 0.03 eV, energy change -0.87 ± 0.03 eV
→ CS[C@H]1C=C[C@@H]1N(C)C: activation energy 3.00 ± 0.03 eV, energy change -0.67 ± 0.03 eV
→ CS[C@H]1[C-]2[C@@H]1[C@H]2[NH+](C)C: activation energy 4.01 ± 0.03 eV, energy change 2.58 ± 0.03 eV

Start: F[C@@H]1[C@H]2[C@@H](Cl)[C@H]12
→ F[C@@H]1C=C[C@H]1Cl: activation energy 1.67 ± 0.02 eV, energy change -0.76 ± 0.02 eV
→ FC(Cl)C1C=C1: activation energy 2.56 ± 0.02 eV, energy change 0.28 ± 0.02 eV

Start: c1coc([C@H]2[C@H]3[C@@H]2[C@H]3[C@H]2CO2)c1
→ [CH2-]/[O+]=C\[C@H]1[C@H]2[C@H](c3ccco3)[C@@H]12: activation energy 2.61 ± 0.09 eV, energy change 1.90 ± 0.02 eV
→ O=CC[C@H]1[C@H]2[C@H](c3ccco3)[C@@H]12: activation energy 2.63 ± 0.09 eV, energy change -0.86 ± 0.02 eV
→ CC(=O)[C@H]1[C@H]2[C@H](c3ccco3)[C@@H]12: activation energy 2.72 ± 0.09 eV, energy change -1.22 ± 0.02 eV
→ OC/C=C1/[C@H]2[C@@H]1[C@@H]2c1ccco1: activation energy 3.06 ± 0.02 eV, energy change -0.25 ± 0.02 eV

Start: OC[C@@H]1[C@H]2[C@@H]1[C@@H]2[C@H]1CO1
→ C1=C[C@@H]([C@H]2CO2)C1.C=O: activation energy 2.19 ± 0.02 eV, energy change 0.17 ± 0.02 eV
→ CC(=O)[C@H]1[C@@H]2[C@H](CO)[C@H]12: activation energy 2.76 ± 0.09 eV, energy change -1.30 ± 0.02 eV

Start: NC[C@@H]1[C@H]2[C@H](CF)[C@@H]12
→ NC/C=C/C=C\CF: activation energy 2.53 ± 0.09 eV, energy change -1.15 ± 0.02 eV

Start: C=CC[C@@H]1[C@H]2[C@H](SC)[C@@H]12
→ C=CC/C=C/C=C/SC: activation energy 2.27 ± 0.03 eV, energy change -1.24 ± 0.03 eV
→ C=CCC1=CC(SC)C1: activation energy 2.67 ± 0.03 eV, energy change -0.82 ± 0.03 eV
→ C=CC[C@H]1[C@H](C)[C@@H]1C=S: activation energy 3.76 ± 0.03 eV, energy change -1.05 ± 0.03 eV